Easiest reactions found, calculated (electronic energies, gas phase; reactants and products apart; closed-shell steps only)

CCN1O[C@H]2CC[C@@H]1C2

| product | reaction energy (kcal/mol) | barrier (kcal/mol) | kind |
|---|---|---|---|
| C/C=N/[C@@H]1CC[C@H](O)C1 | -35 ± 1 | 52 ± 2 |  |

OC1=CCC1(O)O

| product | reaction energy (kcal/mol) | barrier (kcal/mol) | kind |
|---|---|---|---|
| C=CC(O)=C(O)O | -9 ± 1 | 37 ± 1 | ring opening |
| O.O=C1CC=C1O | 2 ± 1 | 44 ± 1 | loss of water |
| O=C(O)C/C=C/O | -31 ± 1 | 56 ± 1 |  |
| O[C@]12CC[C@@]1(O)O2 | 13 ± 1 | 62 ± 1 |  |
| O=C=CCC(O)O | -14 ± 1 | 76 ± 1 |  |

C[C@H]1[C@H](C)C1(O)CO

| product | reaction energy (kcal/mol) | barrier (kcal/mol) | kind |
|---|---|---|---|
| CCC(C)C(=O)CO | -22 ± 1 | 65 ± 1 |  |
| C=O.C[C@@H]1C(O)[C@H]1C | 23 ± 1 | 106 ± 1 | loss of formaldehyde |

C=C1OC=C1Br.NCS/C=C\F

| product | reaction energy (kcal/mol) | barrier (kcal/mol) | kind |
|---|---|---|---|
| NCS[C@H]1[C@@H](F)CC2=C(Br)[C@@H]1O2 | -8 ± 1 | 34 ± 1 | [4+2] cycloaddition |

CC[C@H](S)[C@@](C)(N)CC

| product | reaction energy (kcal/mol) | barrier (kcal/mol) | kind |
|---|---|---|---|
| CCC(C)N.CCC=S | 22 ± 1 | 71 ± 1 |  |
| CC.CCC(C)(N)C=S | 21 ± 1 | 78 ± 1 | loss of ethane |
| CC.CCC(S)C(C)=N | 13 ± 1 | 99 ± 1 | loss of ethane |

C=C(CO)N(C)C#N

| product | reaction energy (kcal/mol) | barrier (kcal/mol) | kind |
|---|---|---|---|
| C=C1COC(=N)N1C | -20 ± 1 | 59 ± 1 |  |
| CN(C#N)C1(C)CO1 | 10 ± 1 | 61 ± 1 |  |
| [C-]#[N+]C/C(CO)=N/C | 18 ± 1 | 62 ± 1 | [2,3] sigmatropic shift |
| C#CCO.CN=C=N | 43 ± 1 | 70 ± 1 |  |
| C=C1CON[C]N1C | 50 ± 1 | 74 ± 1 |  |
| C=C=CO.CN=C=N | 40 ± 1 | 78 ± 1 |  |

CN(C)C(C)(N)OC=N

| product | reaction energy (kcal/mol) | barrier (kcal/mol) | kind |
|---|---|---|---|
| C=C(N)OC=N.CNC | 25 ± 1 | 71 ± 1 | loss of dimethylamine |
| CN(C)C(C)(N)O.[C-]#[NH+] | 25 ± 1 | 81 ± 1 |  |

CN/C(C)=C(/O)CCN

| product | reaction energy (kcal/mol) | barrier (kcal/mol) | kind |
|---|---|---|---|
| C=C(O)C(C)NC.C=N | 25 ± 1 | 56 ± 1 |  |
| CNC(C)C(=O)CCN | -7 ± 1 | 64 ± 1 | [1,3] hydrogen shift |
| CNC(C)=C=CCN.O | 28 ± 1 | 84 ± 1 | loss of water |
| CCN.CNC(C)=C=O | 27 ± 1 | 99 ± 1 |  |
| C.CN=C=C(O)CCN | 30 ± 1 | 103 ± 2 | loss of methane |
| C=N.CN/C(C)=C(\C)O | 26 ± 1 | 106 ± 1 |  |

CCCC(=S)C(=O)OC(=O)O

| product | reaction energy (kcal/mol) | barrier (kcal/mol) | kind |
|---|---|---|---|
| CCCC(=S)C(=O)O.O=C=O | -16 ± 1 | 9 ± 1 | loss of carbon dioxide |
| CCCC(=C=O)SOC(=O)O | 17 ± 1 | 36 ± 1 | [3,3] sigmatropic shift |

NC#CON.O=c1occoc1=O

| product | reaction energy (kcal/mol) | barrier (kcal/mol) | kind |
|---|---|---|---|
| N=C=C(ON)C1(O)OC=COC1=O | -27 ± 1 | 15 ± 1 | addition |
| NC#CONC1(O)OC=COC1=O | -10 ± 1 | 36 ± 1 | addition |

C#COC(Cl)(OC)C1=CN1

| product | reaction energy (kcal/mol) | barrier (kcal/mol) | kind |
|---|---|---|---|
| CO/C(Cl)=C1\NC1C=C=O | -70 ± 1 | 12 ± 1 | [3,3] sigmatropic shift |
| C#CO/C(OC)=C1C=N\1.Cl | 2 ± 1 | 21 ± 1 | loss of hydrogen chloride |
| COC(Cl)=C=CNC=C=O | -67 ± 1 | 38 ± 2 |  |

CCCC1(C)OCN1C

| product | reaction energy (kcal/mol) | barrier (kcal/mol) | kind |
|---|---|---|---|
| C=O.CCC/C(C)=N/C | 6 ± 1 | 38 ± 1 | retro-[2+2] cycloaddition |
| C=O.CCC/C(C)=N\C | 6 ± 1 | 38 ± 1 | retro-[2+2] cycloaddition |
| C=NC.CCCC(C)=O | -3 ± 1 | 42 ± 1 | retro-[2+2] cycloaddition |